Calculated reaction path (gas phase, no zero-point energy; ±0.5 kcal/mol)

C[C@@H](CN)[C@H](N)O → CC(C=O)CN.N (loss of ammonia)

Start (Å)
C -1.452 0.851 0.355
C -0.016 0.397 0.129
C 0.296 -0.859 0.934
N 0.173 -0.602 2.368
C 0.245 0.162 -1.356
N 1.604 -0.194 -1.714
O -0.085 1.362 -2.025
H -1.679 1.724 -0.249
H -2.151 0.057 0.081
H -1.623 1.110 1.400
H 0.664 1.188 0.456
H 1.325 -1.166 0.752
H -0.355 -1.673 0.582
H -0.795 -0.460 2.623
H 0.493 -1.403 2.894
H -0.398 -0.656 -1.708
H 2.267 0.355 -1.179
H 1.793 -1.170 -1.543
H 0.322 1.294 -2.892

Saddle point (Å), 40.8 kcal/mol above the start
C -1.545 0.839 0.376
C -0.112 0.395 0.118
C 0.267 -0.822 0.952
N 0.287 -0.499 2.376
C 0.040 0.121 -1.373
N 1.555 0.008 -1.743
O -0.239 1.142 -2.210
H -1.798 1.655 -0.297
H -2.240 0.016 0.192
H -1.679 1.180 1.402
H 0.560 1.221 0.371
H 1.273 -1.160 0.686
H -0.419 -1.642 0.699
H -0.644 -0.259 2.691
H 0.572 -1.305 2.915
H -0.420 -0.850 -1.632
H 2.205 0.212 -0.992
H 1.826 -0.833 -2.238
H 1.140 0.899 -2.385

Product (Å), +7.2 kcal/mol from the start
C -1.772 1.005 0.516
C -0.444 0.392 0.075
C -0.095 -0.875 0.841
N 0.102 -0.586 2.259
C -0.502 0.108 -1.407
N 2.486 -0.057 -1.604
O -0.554 0.973 -2.251
H -2.008 1.871 -0.099
H -2.586 0.283 0.418
H -1.721 1.329 1.554
H 0.350 1.125 0.227
H 0.840 -1.269 0.443
H -0.876 -1.624 0.655
H -0.781 -0.383 2.707
H 0.483 -1.394 2.731
H -0.520 -0.956 -1.704
H 3.217 0.358 -1.042
H 2.944 -0.669 -2.267
H 2.067 0.691 -2.143

Changing bonds at start, saddle and product (Å; atoms numbered as listed): C5–N6 1.45, 1.56, 3.00; O7–H19 0.96, 1.41, 2.64; N6–H19 2.29, 1.17, 1.01


C=COCCC#CC(C)=O → C=CC#CC(C)=O.CC=O (loss of acetaldehyde)

Start (Å)
C -3.063 -0.396 -1.715
C -2.122 0.510 -1.961
O -0.807 0.178 -2.074
C 0.087 1.240 -1.808
C 0.192 1.532 -0.314
C 0.737 0.405 0.434
C 1.196 -0.559 1.001
C 1.756 -1.698 1.713
C 2.036 -1.481 3.174
O 1.982 -2.744 1.145
H -4.097 -0.093 -1.705
H -2.811 -1.431 -1.545
H -2.352 1.558 -2.130
H 1.050 0.928 -2.204
H -0.237 2.144 -2.333
H 0.823 2.410 -0.164
H -0.798 1.777 0.076
H 2.433 -2.394 3.607
H 2.752 -0.667 3.288
H 1.122 -1.183 3.684

Saddle point (Å), 45.4 kcal/mol above the start
C -2.322 0.267 -1.209
C -2.009 0.941 -2.385
O -0.884 0.770 -2.956
C 0.533 1.281 -1.820
C 0.125 1.215 -0.467
C 0.605 0.132 0.341
C 0.970 -0.824 0.990
C 1.453 -1.925 1.802
C 1.697 -1.605 3.252
O 1.646 -3.026 1.328
H -3.261 0.476 -0.716
H -1.890 -0.715 -1.045
H -2.624 1.793 -2.693
H 1.168 0.504 -2.212
H 0.630 2.250 -2.282
H -0.007 2.159 0.050
H -1.207 0.890 -0.610
H 2.061 -2.491 3.762
H 2.423 -0.798 3.330
H 0.772 -1.257 3.711

Product (Å), -2.2 kcal/mol from the start
C -1.667 -1.479 -1.314
C -1.954 -0.484 -2.388
O -1.112 0.053 -3.070
C 1.171 2.115 -1.854
C 1.402 2.151 -0.535
C 1.053 1.082 0.339
C 0.753 0.182 1.097
C 0.433 -0.894 2.014
C 0.872 -0.693 3.440
O -0.156 -1.891 1.645
H -2.138 -2.432 -1.578
H -0.599 -1.612 -1.171
H -3.022 -0.240 -2.548
H 0.699 1.263 -2.324
H 1.453 2.952 -2.475
H 1.868 3.015 -0.081
H -2.122 -1.153 -0.376
H 0.661 -1.590 4.013
H 1.937 -0.461 3.472
H 0.339 0.158 3.864

Bond lengths, start to saddle to product (Å; atoms in order): O3–C4 1.41, 1.89, 3.31; C5–H17 1.09, 1.38, 4.83; C1–H17 3.61, 1.41, 1.09


C=C(CF)C(N)OCN → C/C(=C/N)CF.NC=O

Start (Å)
C 1.464 -0.599 1.360
C 0.597 -0.960 0.417
C 0.928 -1.965 -0.640
F 2.256 -2.345 -0.580
C -0.771 -0.335 0.326
N -1.804 -1.326 0.246
O -0.840 0.507 -0.838
C -0.105 1.708 -0.734
N -0.653 2.568 0.292
H 2.453 -1.028 1.407
H 1.185 0.135 2.104
H 0.741 -1.549 -1.631
H 0.324 -2.865 -0.514
H -0.943 0.280 1.208
H -1.768 -1.796 -0.649
H -2.704 -0.869 0.294
H -0.148 2.132 -1.736
H 0.937 1.500 -0.480
H -1.418 3.126 -0.055
H 0.048 3.186 0.672

Saddle point (Å), 39.9 kcal/mol above the start
C 1.276 -0.156 0.937
C 0.347 -1.054 0.425
C 0.731 -2.088 -0.590
F 2.104 -2.256 -0.626
C -0.990 -0.675 0.519
N -2.018 -1.402 -0.025
O -0.823 0.855 -0.792
C 0.131 1.674 -0.502
N -0.181 2.645 0.525
H 2.331 -0.359 0.815
H 0.995 0.433 1.802
H 0.415 -1.788 -1.593
H 0.286 -3.056 -0.352
H -1.276 -0.002 1.313
H -1.819 -1.814 -0.923
H -2.894 -0.906 -0.047
H 0.705 2.047 -1.361
H 1.053 0.965 0.046
H -1.092 3.043 0.339
H 0.500 3.393 0.555

Product (Å), -17.2 kcal/mol from the start
C 1.968 -0.149 1.253
C 0.731 -0.733 0.637
C 0.912 -1.476 -0.644
F 1.927 -2.428 -0.489
C -0.466 -0.620 1.232
N -1.678 -1.129 0.768
O -1.393 0.283 -1.889
C -0.841 1.278 -1.463
N -1.486 2.354 -0.967
H 2.716 -0.919 1.434
H 1.737 0.336 2.201
H 1.228 -0.827 -1.464
H 0.013 -2.007 -0.944
H -0.521 -0.122 2.193
H -1.809 -1.059 -0.230
H -2.475 -0.764 1.257
H 0.252 1.386 -1.445
H 2.428 0.594 0.596
H -2.489 2.359 -0.946
H -0.977 3.145 -0.623

Bond lengths, start to saddle to product (Å; atoms in order): C5–O7 1.44, 2.02, 3.38; C8–H18 1.09, 1.29, 3.92; C1–H18 2.84, 1.45, 1.09